Calculated reaction energies (electronic energies, gas phase; products apart; closed-shell steps only; machine-learned potential)

**C=CCC(O)CC=O**

| product | reaction energy (kcal/mol) |
|---|---|
| C=CCC=O.C=CO | 24.8 ± 0.3 |
| C=CC.O=CCC=O | 17.7 ± 0.3 |
| OC1C=COCCC1 | 1.2 ± 0.3 |
| C=CC[C@H]1C[C@@H](O)O1 | 11.6 ± 0.3 |
| C=CC[C@H]1C[C@H](O)O1 | 11.8 ± 0.3 |
| C=C/C=C/O.C=CO | 27.8 ± 0.3 |
| C=CC/C=C/C=O.O | 11.7 ± 0.3 |
| C[C@H]1C[C@@H](CC=O)O1 | 6.1 ± 0.3 |
| C[C@H]1C[C@H](CC=O)O1 | 6.5 ± 0.3 |
| C=C/C=C/CC=O.O | 11.2 ± 0.3 |
| C=CCC(O)/C=C/O | 9.1 ± 0.3 |
| C=CCC=O.CC=O | 15.6 ± 0.3 |

---

**COC(=O)[C@H](O)C[C@@H]1CO1**

| product | reaction energy (kcal/mol) |
|---|---|
| CO[C@@]1(O)O[C@@H]1C[C@@H]1CO1 | 33.8 ± 0.4 |
| COC(=O)C(O)/C=C/CO | -8.9 ± 0.4 |
| COC(=O)C(O)CCC=O | -21.3 ± 0.4 |
| COC(=O)C(O)/C=C\CO | -8.0 ± 0.4 |
| CO/C(O)=C(\O)CC1CO1 | 25.6 ± 0.4 |
| CO[C@H]1C[C@@H](O)C(=O)CO1 | -8.3 ± 0.4 |

---

**COC(=O)CC(O)[SiH3]**

| product | reaction energy (kcal/mol) |
|---|---|
| C=C(O)OC.O=C[SiH3] | 46.8 ± 0.6 |
| CO[C@H]1C[C@H](O)[SiH2]O1 | -15.0 ± 0.6 |
| CO[SiH2]C(O)CC=O | -12.1 ± 0.6 |
| COC(=O)/C=C/[SiH3].O | 9.2 ± 0.6 |
| CO/C(O)=C/C(O)[SiH3] | 26.2 ± 0.6 |
| COC(C)=O.O=C[SiH3] | 20.8 ± 0.6 |

---

**OC(CCCl)c1ccccc1**

| product | reaction energy (kcal/mol) |
|---|---|
| C=CC(O)c1ccccc1.Cl | 21.4 ± 0.8 |
| C=CCl.O/C=C1/C=CC=CC1 | 55.2 ± 0.8 |
| C=CCl.O/C=C1\C=CC=CC1 | 58.2 ± 0.8 |
| CCCl.O=Cc1ccccc1 | 11.7 ± 0.8 |
| O=CCCCl.c1ccccc1 | 16.9 ± 0.8 |

---

**OCCc1ccc(F)cc1**

| product | reaction energy (kcal/mol) |
|---|---|
| C=C1C=CC(F)=CC1.C=O | 51.2 ± 0.7 |
| C=Cc1ccc(F)cc1.O | 10.8 ± 0.7 |
| FC1=CC=C2CCOC2C1 | 24.5 ± 0.7 |
| FC1=CCC2(C=C1)CCO2 | 42.3 ± 0.7 |
| C=O.Cc1ccc(F)cc1 | 19.3 ± 0.7 |
| OCC=C1C=CC(F)C=C1 | 29.6 ± 0.7 |

---

**CC(=O)CCC(O)C1CC1**

| product | reaction energy (kcal/mol) |
|---|---|
| C=CCC(O)CCC(C)=O | -5.6 ± 0.4 |
| C/C=C/C(O)CCC(C)=O | -5.7 ± 0.4 |
| CC(=O)CCC=C1CC1.O | 24.9 ± 0.4 |
| CCC(C)=O.O=CC1CC1 | 12.5 ± 0.4 |
| C1CC1.CC(=O)C/C=C/O | 25.9 ± 0.4 |

---

**Cc1ccc(C(O)CC(F)F)cc1**

| product | reaction energy (kcal/mol) |
|---|---|
| Cc1ccc(/C=C/C(F)F)cc1.O | 13.0 ± 0.9 |
| CC(F)F.Cc1ccc(C=O)cc1 | 10.2 ± 0.9 |

---

**CC(C)(C)C(O)CF**

| product | reaction energy (kcal/mol) |
|---|---|
| C=C(O)C(C)(C)C.F | 7.6 ± 0.6 |
| CC(C)(C)C(F)CO | -0.8 ± 0.6 |
| CC(C)(C)/C=C\F.O | 15.2 ± 0.6 |
| CC1(C)CCC1O.F | 14.8 ± 0.6 |
| CC(C)C.O=CCF | 18.8 ± 0.6 |